Easiest reactions found, calculated (electronic energies, gas phase; reactants and products apart; closed-shell steps only)

# OCC1C=CCN=C1
1. C1=CCCN=C1.C=O; barrier 195 ± 2 kJ/mol, ΔE +80 ± 2 kJ/mol  (loss of formaldehyde)
2. CO.c1ccncc1; barrier 260 ± 2 kJ/mol, ΔE -33 ± 2 kJ/mol  (loss of methanol)
3. OCC1C=C[CH-][NH+]=C1; barrier 264 ± 2 kJ/mol, ΔE +85 ± 2 kJ/mol  ([1,2] hydrogen shift)
4. C=C1C=CCN=C1.O; barrier 265 ± 2 kJ/mol, ΔE +14 ± 2 kJ/mol  (loss of water)
5. OCC1=CC2CN2C1; barrier 267 ± 2 kJ/mol, ΔE +82 ± 2 kJ/mol
6. C1=NCC[C@H]2OC[C@@H]12; barrier 305 ± 2 kJ/mol, ΔE +36 ± 2 kJ/mol
7. C1=CCN=CC1.C=O; barrier 381 ± 2 kJ/mol, ΔE +83 ± 2 kJ/mol  (loss of formaldehyde)

# CCCC1=C(C)C(C)CN1
1. CCCC1=C(C)[C-](C)C[NH2+]1; barrier 292 ± 3 kJ/mol, ΔE +216 ± 3 kJ/mol  (hydrogen shift)
2. CCCC(=N)C(C)=C(C)C; barrier 326 ± 9 kJ/mol, ΔE +32 ± 3 kJ/mol
3. CCC[C@]12NC[C@@]1(C)[C@@H]2C; barrier 348 ± 9 kJ/mol, ΔE +139 ± 3 kJ/mol
4. C=N/C(CCC)=C(/C)CC; barrier 453 ± 3 kJ/mol, ΔE +79 ± 3 kJ/mol
5. C[C@H]1CN[C@H]2CCC[C@]12C; barrier 485 ± 3 kJ/mol, ΔE +8 ± 3 kJ/mol

# C[C@H]1OC[C@@]1(N)Cl
1. CC1OCC1=N.Cl; barrier 133 ± 2 kJ/mol, ΔE +72 ± 2 kJ/mol  (loss of hydrogen chloride)
2. C=CC(N)(Cl)CO; barrier 268 ± 2 kJ/mol, ΔE -30 ± 2 kJ/mol
3. C/C=C(/N)Cl.C=O; barrier 292 ± 9 kJ/mol, ΔE +53 ± 2 kJ/mol  (retro-[2+2] cycloaddition)
4. CCOCC(=N)Cl; barrier 397 ± 2 kJ/mol, ΔE -16 ± 2 kJ/mol

# BC(O)C#CC.S=C1SC1Cl
1. CC#C[C@H]1[BH2-][S+]=C([C@@H](S)Cl)O1; barrier 100 ± 3 kJ/mol, ΔE -206 ± 3 kJ/mol
2. B[C@H](O)C(=C=C)S[C@@H]1S[C@@H]1Cl; barrier 111 ± 3 kJ/mol, ΔE -77 ± 3 kJ/mol  (addition)
3. B[C@H](C#CC)OC(=S)[C@@H](S)Cl; barrier 113 ± 3 kJ/mol, ΔE -122 ± 3 kJ/mol

# C=COPCC.CN(S)C(=O)Br
1. CCPOC(Br)CC(=O)N(C)S; barrier 116 ± 4 kJ/mol, ΔE -120 ± 4 kJ/mol
2. C=COP(CC)OC(Br)N(C)S; barrier 196 ± 4 kJ/mol, ΔE -96 ± 4 kJ/mol  (addition)

# CCCC(C)(SC)C(O)=S
1. CCCC(C)(SC)C(=O)S; barrier 119 ± 3 kJ/mol, ΔE -16 ± 3 kJ/mol  ([1,3] hydrogen shift)
2. C=S.CCC/C(C)=C(\O)S; barrier 190 ± 3 kJ/mol, ΔE +166 ± 3 kJ/mol
3. CCCC(C)SC.O=C=S; barrier 298 ± 3 kJ/mol, ΔE -36 ± 3 kJ/mol

# C=C(N)N1CC1C
1. C=CC/N=C(\C)N; barrier 136 ± 2 kJ/mol, ΔE -70 ± 2 kJ/mol
2. C=CC/N=C(/C)N; barrier 168 ± 2 kJ/mol, ΔE -76 ± 2 kJ/mol
3. C/C=C\N=C(/C)N; barrier 194 ± 9 kJ/mol, ΔE -101 ± 2 kJ/mol
4. C=C([NH-])[NH+]1CC1C; barrier 224 ± 2 kJ/mol, ΔE +169 ± 2 kJ/mol  ([1,3] hydrogen shift)
5. C=C=NC(C)CN; barrier 253 ± 2 kJ/mol, ΔE -6 ± 2 kJ/mol
6. CC(=N)N1CC1C; barrier 254 ± 2 kJ/mol, ΔE -31 ± 2 kJ/mol  ([1,3] hydrogen shift)

# CN(N)C(=O)C(=O)O
1. CN1NC(O)(O)C1=O; barrier 238 ± 2 kJ/mol, ΔE +96 ± 2 kJ/mol
2. CN1NC(=O)C1=O.O; barrier 301 ± 2 kJ/mol, ΔE +118 ± 2 kJ/mol  (loss of water)
3. C=NC(=O)C(=O)O.N; barrier 302 ± 2 kJ/mol, ΔE +8 ± 2 kJ/mol  (loss of ammonia)
4. CN=N.O=CC(=O)O; barrier 334 ± 9 kJ/mol, ΔE +141 ± 2 kJ/mol